[4+2] cycloaddition, calculated (gas phase, no zero-point energy; relative to separate molecules; ±0.9 kcal/mol)

barrier in kcal/mol
C=C=C(Br)C#N.C=C=CC(=S)Br | C=C1C=C(Br)SC(=C)C1(Br)C#N | 8.7
C#CC(P)CC.C=C1C2=NC12Br | CC[C@@H](P)C1=CCC2=C3N1[C@@]23Br | 29.8
N#CC=C1C=C1.NCSC(=O)F | N#C[C@@H]1C2=C[C@@H]2O[C@]1(F)SCN | 34.3
C#CC(P)CC.C=C1C2=NC12Br | CC[C@@H](P)C1=CN2C3=C(C1)[C@]32Br | 34.6
Cc1nc(P)co1.O=C(S)CCO | C[C@]12N=C(P)[C@H](O1)O[C@@]2(S)CCO | 36.8
C=C1[C@H]2C=C[C@@H]12.CC(=S)/N=C/N | CC1=N[C@@H](N)[C@]2(CS1)[C@@H]1C=C[C@@H]12 | 49.0